Calculated reaction path (electronic energies, gas phase; from a machine-learned potential, ±0.02 eV)

NCOC1CCO1 → C=N.O=CCCO

Reactant (Å):
N -1.3 2.2 -0.0
C -0.3 1.7 -1.0
O 0.6 0.8 -0.6
C 0.1 -0.5 -0.5
C 1.1 -1.5 0.1
C 0.1 -1.8 1.2
O -0.8 -0.7 0.7
H -1.8 1.4 0.4
H -0.8 2.7 0.7
H 0.2 2.6 -1.4
H -0.9 1.3 -1.8
H -0.4 -0.8 -1.4
H 1.4 -2.3 -0.6
H 2.0 -1.0 0.4
H 0.4 -1.6 2.2
H -0.4 -2.7 1.1

Transition state (Å), 1.67 eV above it:
N -0.9 1.9 0.3
C -0.7 1.9 -1.0
O 0.9 0.6 -1.1
C 0.5 -0.5 -0.8
C 1.1 -1.4 0.2
C -0.2 -1.6 1.0
O -0.9 -0.5 0.4
H -1.0 0.9 0.7
H -0.4 2.6 0.8
H -0.3 2.7 -1.5
H -1.3 1.2 -1.5
H -0.1 -1.0 -1.6
H 1.6 -2.3 -0.2
H 1.8 -0.8 0.8
H -0.1 -1.5 2.1
H -0.7 -2.6 0.8

Product (Å), at -0.07 eV:
N -0.4 2.0 0.8
C 0.1 2.5 -0.2
O 0.5 -0.2 -2.3
C 0.3 -1.1 -1.6
C 0.7 -1.2 -0.1
C -0.5 -1.6 0.8
O -1.5 -0.6 0.6
H -1.2 0.3 0.8
H -0.5 2.7 1.5
H 0.4 3.6 -0.3
H 0.2 1.9 -1.1
H -0.3 -2.0 -1.9
H 1.5 -2.1 -0.1
H 1.2 -0.3 0.2
H -0.1 -1.6 1.8
H -0.9 -2.5 0.5

Changing bonds at start, saddle and product (Å; atoms numbered as listed): N1–H8 1.01, 1.09, 1.92; C2–O3 1.44, 2.11, 3.39; C4–O7 1.45, 1.91, 2.83; O7–H8 2.40, 1.48, 0.97


CSc1cc(C)[nH]n1 → CSc1cc(C)n[nH]1 ([1,5] hydrogen shift)

Reactant (Å):
C 0.4 -0.2 1.2
C -0.9 0.1 1.1
N -1.3 0.2 -0.2
N -0.2 0.1 -1.0
C 0.8 -0.1 -0.2
C -1.9 0.2 2.3
S 2.4 -0.3 -0.8
C 2.1 -0.2 -2.6
H 1.1 -0.3 2.0
H -2.2 0.3 -0.5
H -2.3 1.2 2.4
H -1.5 -0.1 3.2
H -2.8 -0.5 2.1
H 3.1 -0.3 -3.1
H 1.4 -1.0 -2.9
H 1.7 0.8 -2.8

Transition state (Å), 2.13 eV above it:
C 0.4 -0.2 1.1
C -1.0 -0.2 1.2
N -1.5 -0.1 -0.1
N -0.4 -0.0 -1.0
C 0.7 -0.1 -0.2
C -1.9 -0.2 2.3
S 2.3 0.0 -0.8
C 2.0 0.1 -2.6
H 1.0 -0.4 2.0
H -1.2 0.9 -0.8
H -2.3 0.8 2.6
H -1.4 -0.6 3.2
H -2.8 -0.8 2.1
H 3.0 0.2 -3.1
H 1.4 -0.7 -2.9
H 1.4 1.0 -2.8

Product (Å), at 0.10 eV:
C 0.4 -0.1 1.2
C -1.0 -0.2 1.2
N -1.5 -0.1 -0.0
N -0.5 0.2 -0.8
C 0.7 0.2 -0.1
C -1.9 -0.5 2.4
S 2.3 0.5 -0.8
C 1.9 0.3 -2.5
H 1.0 -0.2 2.0
H -0.6 0.3 -1.8
H -1.8 0.2 3.1
H -1.7 -1.5 2.8
H -3.0 -0.5 2.0
H 2.9 0.5 -3.0
H 1.5 -0.6 -2.8
H 1.2 1.1 -2.9

Bond lengths, start to saddle to product (Å; atoms in order): N3–H10 1.00, 1.24, 2.04; N4–H10 2.04, 1.23, 1.00


CSC1=NC2CN(C1)O2 → C=NC/C(=N\C=O)SC

Reactant (Å):
C 2.4 1.7 -0.7
S 2.3 0.0 -0.2
C 0.6 -0.2 -0.1
N -0.2 0.7 -0.4
C -1.6 0.2 -0.3
C -1.8 -0.5 1.0
N -1.3 -1.7 0.3
C 0.1 -1.6 0.2
O -1.8 -1.0 -0.9
H 1.9 2.4 0.0
H 3.4 2.0 -0.8
H 1.9 1.8 -1.7
H -2.3 1.0 -0.7
H -2.9 -0.6 1.3
H -1.2 -0.1 1.9
H 0.6 -1.9 1.2
H 0.5 -2.3 -0.5

Transition state (Å), 1.47 eV above it:
C 2.4 1.7 -0.7
S 2.3 0.0 -0.1
C 0.6 -0.2 -0.1
N -0.2 0.7 -0.4
C -1.6 0.2 -0.3
C -1.9 -0.5 1.0
N -1.2 -1.8 0.7
C 0.2 -1.6 0.3
O -2.0 -0.7 -1.3
H 1.9 2.4 0.0
H 3.4 2.0 -0.7
H 1.9 1.8 -1.7
H -2.3 1.1 -0.5
H -2.9 -0.7 1.1
H -1.5 0.0 1.8
H 0.8 -2.0 1.2
H 0.4 -2.3 -0.5

Product (Å), at -1.67 eV:
C 2.3 1.7 0.0
S 2.0 -0.0 0.4
C 0.4 -0.3 -0.3
N -0.2 0.7 -0.9
C -1.4 0.5 -1.5
C -1.4 -0.9 1.7
N -1.1 -1.9 1.0
C -0.1 -1.7 -0.1
O -1.6 -0.2 -2.5
H 1.5 2.3 0.5
H 3.2 2.0 0.4
H 2.2 1.9 -1.0
H -2.2 1.1 -1.1
H -2.2 -1.0 2.5
H -1.1 0.2 1.5
H 0.7 -2.4 0.1
H -0.6 -2.0 -1.0

Changing bonds at start, saddle and product (Å; atoms numbered as listed): C5–C6 1.52, 1.52, 3.44; N7–O9 1.50, 2.44, 3.86